Computed activation energies (gas phase, no zero-point energy; closed-shell steps only; from a machine-learned potential)

CC(=O)CC(=O)C(=O)O
* CC(=O)CC1(O)OC1=O, barrier 1.66 ± 0.02 eV
* CC1(O)CC(=O)C(=O)O1, barrier 1.81 ± 0.02 eV
* CC(=O)CC(=O)O.[C-]#[O+], barrier 2.43 ± 0.02 eV
* C/C(O)=C\C(=O)C(=O)O, barrier 2.65 ± 0.02 eV
* CC(=O)/C=C(/O)C(=O)O, barrier 2.97 ± 0.02 eV
* CC(=O)CC=O.O=C=O, barrier 3.40 ± 0.02 eV

O=C(O)C(=O)C[N+](=O)[O-]
* C=[N+]([O-])OC(=O)C(=O)O, barrier 2.11 ± 0.03 eV
* O=C(O)C(=O)/C=[N+](\[O-])O, barrier 2.47 ± 0.03 eV
* O=C(O)C(=O)/C=[N+](/[O-])O, barrier 2.55 ± 0.03 eV
* O=NOCC(=O)C(=O)O, barrier 2.84 ± 0.03 eV

O=C(O)C(=O)Cc1ccco1
* O=C1OC1(O)Cc1ccco1, barrier 1.54 ± 0.02 eV
* O=C=O.O[C]Cc1ccco1, barrier 1.83 ± 0.02 eV
* O=C1CC2(CC=CO2)OC1=O, barrier 2.17 ± 0.02 eV
* O=C(O)C(=O)C=C=C/C=C\O, barrier 3.82 ± 0.02 eV
* O=C1C[C@H]2C=C[C@H](OC1=O)O2, barrier 3.96 ± 0.02 eV
* C=C=CC(=O)CC(=O)C(=O)O, barrier 4.07 ± 0.02 eV

N#Cc1ccc(CC(=O)C(=O)O)cc1
* N#CC1=CCC2(C=C1)CC(=O)C(=O)O2, barrier 2.75 ± 0.04 eV

O=C(O)C(=O)CF
* O=C1OC1(O)CF, barrier 1.61 ± 0.02 eV
* O=C(O)/C(O)=C\F, barrier 3.22 ± 0.02 eV
* O=C=O.O=CCF, barrier 3.24 ± 0.02 eV
* O=C(O)C1(F)CO1, barrier 3.40 ± 0.02 eV
* C=C=O.O=C(O)F, barrier 3.60 ± 0.02 eV

CN(C)CC(=O)C(=O)O
* CN(C)CC1(O)OC1=O, barrier 1.58 ± 0.03 eV
* CN(C)CC(=O)O.[C-]#[O+], barrier 2.12 ± 0.03 eV
* CN(C)CC=O.O=C=O, barrier 3.36 ± 0.03 eV
* CN1COC(=C(O)O)C1, barrier 3.37 ± 0.04 eV
* CN1CC(=O)C(=O)C1.O, barrier 3.76 ± 0.03 eV

O=C(O)C(=O)CCc1ccccc1
* O=C(O)C1=CCC2(C=CC=CC2)O1, barrier 3.14 ± 0.02 eV
* O=C(O)C1=CCC2=CC=CCC2O1, barrier 4.18 ± 0.03 eV

COCC(=O)C(=O)O
* COCC1(O)OC1=O, barrier 1.63 ± 0.01 eV
* C=C(O)C(=O)O.C=O, barrier 2.42 ± 0.01 eV
* COCC(=O)O.[C-]#[O+], barrier 2.53 ± 0.01 eV
* CO/C=C(/O)C(=O)O, barrier 3.26 ± 0.01 eV
* COCC=O.O=C=O, barrier 3.46 ± 0.01 eV
* COC=C=O.O=CO, barrier 3.55 ± 0.01 eV
* COC(=O)C(=O)CO, barrier 3.58 ± 0.02 eV
* O.O=C1COCC1=O, barrier 3.83 ± 0.01 eV
* O=C1COCC1(O)O, barrier 3.85 ± 0.02 eV